Calculated barriers for different R in [R]C1CO1 with hydroxylamine (gas phase, electronic energies; relative to separate molecules; closed-shell steps only; lowest routes found; from a machine-learned potential, ±0.6 kcal/mol)

R = 2-furyl: NO.c1coc(C2CO2)c1 → ONCC(O)c1ccco1

barrier, kcal/mol
FC(F)(F)C1CO1.NO → ONCC(O)C(F)(F)F: 46.2
ClCC1CO1.NO → ONCC(O)CCl: 47.0
C1CO1.NO → OCCNO: 51.0
NO.c1coc(C2CO2)c1 → ONCC(O)c1ccco1: 51.2
NO.O=C(O)CC1CO1 → O=C(O)CC(O)CNO: 52.1